Computed reactions, easiest found (electronic energies, gas phase; products apart; from a machine-learned potential, ±0.6 kcal/mol)

**O=C=NC(Cl)CC[SiH3]**
  O=CN1[SiH2]CCC1Cl   activation energy 41.9 kcal/mol   ΔE = -29.7 kcal/mol
  Cl.O=C=N/C=C\C[SiH3]   activation energy 51.6 kcal/mol   ΔE = 14.2 kcal/mol  (loss of hydrogen chloride)
  N#CO.[SiH3]C/C=C/Cl   activation energy 62.9 kcal/mol   ΔE = 42.3 kcal/mol
  N#CO.[SiH3]C/C=C\Cl   activation energy 63.1 kcal/mol   ΔE = 40.8 kcal/mol
  C=C[SiH3].O=C/N=C\Cl   activation energy 69.6 kcal/mol   ΔE = 42.8 kcal/mol
  OC1=N[C@H](Cl)C[C@H]1[SiH3]   activation energy 75.8 kcal/mol   ΔE = -2.3 kcal/mol
  O=C1N[C@H](Cl)C[C@H]1[SiH3]   activation energy 86.8 kcal/mol   ΔE = -15.6 kcal/mol